Calculated reactions, lowest barriers found (gas phase, electronic energies; reactants and products apart; closed-shell steps only; from a machine-learned potential)

From CC1=CC(C)(/C=C/O)C1

| product | barrier (kcal/mol) | reaction energy (kcal/mol) | kind |
|---|---|---|---|
| C=C(C)/C=C(C)\C=C\O | 34.9 ± 0.4 | -11.4 ± 0.4 | ring opening |
| CC1=CC(C)(CC=O)C1 | 62.4 ± 0.4 | -8.4 ± 0.4 | [1,3] hydrogen shift |
| CC1=C[C@]2(C)[C@H](CO)[C@H]12 | 63.5 ± 0.4 | 20.0 ± 0.4 |  |
| CC1=C[C@@]2(C)C[C@@H](O)[C@@H]12 | 69.7 ± 0.4 | 4.6 ± 0.4 |  |
| C[C@@H]1C[C@]2(C)[C@H]1[C@H]2C=O | 86.8 ± 0.4 | -4.8 ± 0.4 |  |

From C=C/C=C(\N)C=C

| product | barrier (kcal/mol) | reaction energy (kcal/mol) | kind |
|---|---|---|---|
| C=CC(=N)/C=C\C | 32.4 ± 0.5 | 2.0 ± 0.5 | [1,5] hydrogen shift |
| C=CC1CC=C1N | 44.3 ± 0.5 | 12.6 ± 0.5 | ring closure (ring of 4) |

From C=C(N)C([SiH3])(OC)N(C)N

| product | barrier (kcal/mol) | reaction energy (kcal/mol) | kind |
|---|---|---|---|
| C=C(N)C([SiH2-])(OC)[NH+](C)N | 56.2 ± 0.7 | 37.8 ± 0.7 | [1,3] hydrogen shift |
| C=C(N)C(OC)[SiH2]N(C)N | 69.3 ± 0.7 | -17.0 ± 0.7 |  |
| C=NC([SiH3])(OC)C(=C)N.N | 71.3 ± 2.1 | -6.5 ± 0.7 | loss of ammonia |
| COC([SiH3])(C(C)=N)N(C)N | 71.9 ± 0.7 | -3.4 ± 0.7 | [1,3] hydrogen shift |
| C/N=C(/[SiH3])OC.C=C(N)N | 76.7 ± 0.7 | -8.1 ± 0.7 |  |
| [CH-]=C([NH3+])C([SiH3])(OC)N(C)N | 79.9 ± 0.7 | 73.2 ± 0.8 | [1,3] hydrogen shift |

From C/C(CCl)=N/P.N#COC1CO1

| product | barrier (kcal/mol) | reaction energy (kcal/mol) | kind |
|---|---|---|---|
| C=C(CCl)N(P)C(=N)OC1CO1 | 26.0 ± 0.8 | -25.8 ± 0.8 | addition |
| C[C@@](CCl)(N=P)/N=C/O[C@H]1CO1 | 27.6 ± 0.9 | -18.4 ± 0.8 | addition |
| C[C@@](CCl)(N=C=O)N(P)[C@@H]1CO1 | 38.5 ± 0.9 | -43.8 ± 0.8 |  |

From C=C1CNC=C1C(=N)NOC

| product | barrier (kcal/mol) | reaction energy (kcal/mol) | kind |
|---|---|---|---|
| C=C1CNC=C1C(=N)N.C=O | 41.1 ± 0.8 | -25.6 ± 0.8 | loss of formaldehyde |
| C=C1C=[NH+]C/C1=C(\[NH-])NOC | 100.3 ± 2.2 | 36.4 ± 2.2 | hydrogen shift |

From CC1=CCC(C(C)C=O)=C=N1

| product | barrier (kcal/mol) | reaction energy (kcal/mol) | kind |
|---|---|---|---|
| CC1=CC[C@@]2(C=N1)C[C@@H]2C=O | 32.1 ± 0.8 | -33.9 ± 0.8 |  |
| CC1=NC2=C3C[C@@H]1[C@@H](O2)[C@@H]3C | 45.4 ± 0.9 | 24.7 ± 0.8 |  |
| CC1=NC2=C3C[C@@H]1[C@@H](O2)[C@H]3C | 45.7 ± 0.8 | 23.8 ± 0.8 |  |
| CC1=N[C]C(C(C)C=O)=CC1 | 51.1 ± 0.8 | 8.4 ± 0.8 | [1,6] hydrogen shift |
| CC1=NC#CC[C@@H]1[C@H](C)C=O | 72.2 ± 0.8 | 27.4 ± 0.8 | [1,5] shift of a group |